Lowest calculated barriers found (gas phase, electronic energies; reactants and products apart; closed-shell steps only; from a machine-learned potential)

**CC1C(=O)CC=C1S**
  C[C@@H]1C(=S)[C@H]2C[C@@]12O   ΔE = +38.1 ± 0.6 kcal/mol; Ea = 58.3 ± 0.7 kcal/mol
  CC1C(=O)CCC1=S   ΔE = -1.7 ± 0.6 kcal/mol; Ea = 58.7 ± 0.6 kcal/mol
  C[C@@H]1C(=S)[C@@H]2C[C@]12O   ΔE = +38.7 ± 0.6 kcal/mol; Ea = 59.5 ± 0.7 kcal/mol
  C=C/C(S)=C(/C)C=O   ΔE = +18.9 ± 0.6 kcal/mol; Ea = 65.8 ± 0.6 kcal/mol
  C/C=C(S)\C=C/C=O   ΔE = +21.6 ± 0.6 kcal/mol; Ea = 65.8 ± 0.6 kcal/mol
  CC1C(O)=CC=C1S   ΔE = +9.6 ± 0.6 kcal/mol; Ea = 75.5 ± 0.6 kcal/mol
  CCC(=O)CC=C=S   ΔE = +20.1 ± 0.6 kcal/mol; Ea = 77.5 ± 0.6 kcal/mol
  C.O=C1C=CC(S)=C1   ΔE = +22.3 ± 0.6 kcal/mol; Ea = 77.9 ± 2.1 kcal/mol

---

**C=C[C@@H]1CC[C@@]1(O)CC**
  C/C=C\CCC(=O)CC   ΔE = -16.6 ± 0.4 kcal/mol; Ea = 29.6 ± 0.4 kcal/mol
  C/C=C/CCC(=O)CC   ΔE = -17.6 ± 0.4 kcal/mol; Ea = 34.0 ± 0.4 kcal/mol
  C=CC1CC=C1CC.O   ΔE = +17.7 ± 0.4 kcal/mol; Ea = 72.9 ± 0.4 kcal/mol
  C=CC(CC)C(=O)CC   ΔE = -14.8 ± 0.4 kcal/mol; Ea = 74.2 ± 0.4 kcal/mol

---

**FC1=C(Cl)OCC=N1**
  C=C/N=C(/F)C(=O)Cl   ΔE = -9.5 ± 0.6 kcal/mol; Ea = 23.8 ± 0.6 kcal/mol
  FC1=NC=COC1Cl   ΔE = -12.0 ± 0.6 kcal/mol; Ea = 44.8 ± 0.6 kcal/mol
  FC1N=C[CH-][O+]=C1Cl   ΔE = +22.3 ± 0.6 kcal/mol; Ea = 47.0 ± 0.6 kcal/mol
  FC1=NC[C@@H]2O[C@]12Cl   ΔE = +1.9 ± 0.6 kcal/mol; Ea = 67.4 ± 0.6 kcal/mol

---

**CO[Si@@H](C)N[C@@]1(O)CN1**
  CO[SiH](C)NC(=O)CN   ΔE = -36.1 ± 0.6 kcal/mol; Ea = 28.0 ± 0.7 kcal/mol
  CO[SiH](C)/N=C(\O)CN   ΔE = -24.1 ± 0.6 kcal/mol; Ea = 37.3 ± 0.6 kcal/mol
  CNC(=O)N[SiH](C)OC   ΔE = -42.6 ± 0.6 kcal/mol; Ea = 41.9 ± 0.6 kcal/mol
  CO[SiH](C)NC1=NC1.O   ΔE = +16.2 ± 0.6 kcal/mol; Ea = 57.8 ± 0.6 kcal/mol
  CO[SiH](C)/N=C1/CN1.O   ΔE = +24.8 ± 0.6 kcal/mol; Ea = 67.7 ± 0.7 kcal/mol

---

**CC(C)(C)C(C#[O+])CC(F)F**
  CC(C)(C)C(C=O)C[C+](F)F   ΔE = +36.2 ± 0.8 kcal/mol; Ea = 46.5 ± 0.8 kcal/mol
  C[C+](C)CC(C=O)CC(F)F   ΔE = +19.5 ± 0.8 kcal/mol; Ea = 55.6 ± 0.8 kcal/mol
  CC(C#[O+])C(C)(C)CC(F)F   ΔE = +1.2 ± 0.8 kcal/mol; Ea = 130.1 ± 0.8 kcal/mol

---

**C[C@@]12OC[C@@H]1S2.N/C=C/C=C=O**
  C[C@@]12O[C@@H](C(=O)/C=C\CN)[C@@H]1S2   ΔE = -23.1 ± 0.8 kcal/mol; Ea = 52.9 ± 0.8 kcal/mol

---

**COC#CC(C)(N)[SiH3]**
  COC1=[C-]C(C)([SiH3])[NH2+]1   ΔE = +41.3 ± 0.6 kcal/mol; Ea = 46.8 ± 0.6 kcal/mol
  COC1=CC(C)(N)[SiH2]1   ΔE = -29.2 ± 0.6 kcal/mol; Ea = 55.5 ± 0.6 kcal/mol
  COC=C=C(C)N[SiH3]   ΔE = -30.7 ± 0.6 kcal/mol; Ea = 72.4 ± 0.6 kcal/mol
  C#COC.CC(=N)[SiH3]   ΔE = +20.3 ± 0.6 kcal/mol; Ea = 74.8 ± 0.6 kcal/mol

---

**C=C1CC12NO2.OC/C=C/CS**
  O/C=C\[C@@H](CS)C[C@H]1C[C@@]12NO2   ΔE = -39.1 ± 0.8 kcal/mol; Ea = 31.2 ± 0.8 kcal/mol
  OC[C@@H](/C=C/S)C[C@H]1C[C@@]12NO2   ΔE = -35.6 ± 0.8 kcal/mol; Ea = 31.9 ± 0.8 kcal/mol
  OCC[C@@H](CS)CC1=C[C@]12NO2   ΔE = -25.4 ± 0.8 kcal/mol; Ea = 36.9 ± 0.9 kcal/mol
  C[C@@]1(SC/C=C/CO)C[C@@]12NO2   ΔE = -37.0 ± 0.8 kcal/mol; Ea = 46.4 ± 0.8 kcal/mol